Computed reactions and barriers (gas phase, electronic energies; reactants and products apart; closed-shell steps only; from a machine-learned potential)

C=C1COC/C(=[N:1]\[SH:2])C1 → C=C1COC/C(=[NH+:1]\[S-:2])C1 ([1,2] hydrogen shift): broken S2-H3; formed N1-H3; barrier 48 ± 1 kcal/mol, ΔE = +4 ± 1 kcal/mol

S/N=C1/CC(=[CH2:1])[CH2:2][O:3][CH2:4]1 → S/N=C(/CC([CH3:1])=[CH2:2])[CH:4]=[O:3] (rearrangement): broken C2-O3, C4-H5; formed C1-H5; barrier 61 ± 1 kcal/mol, ΔE = 0 ± 1 kcal/mol


O=C[C:3](P)=[CH2:2].O=C[C@H]1C[C@@H]1[PH2:1] → O=C[C@H]1C[C@@H]1[PH:1][C@@:3](P)(C=O)[CH3:2] (addition): broken P1-H4; formed P1-C3, H4-C2; barrier 39 ± 1 kcal/mol, ΔE = -27 ± 1 kcal/mol

O=[CH:4]C(P)=[CH2:3].P[C@@H]1C[C@H]1[CH:2]=[O:1] → O=[C:4]=C(P)[CH2:3][C@H:2]([C@@H]1C[C@H]1P)[OH:1] (addition): broken C4-H5; formed O1-H5, C2-C3; barrier 42 ± 1 kcal/mol, ΔE = -16 ± 1 kcal/mol

O=C[C@@H:1]1C[C@H]1P.PC(C=[O:3])=[CH2:2] → O=C[C@:1]1([CH2:2]/C(P)=C\[OH:3])C[C@H]1P (addition): broken C1-H4; formed C1-C2, H4-O3; barrier 48 ± 1 kcal/mol, ΔE = -15 ± 1 kcal/mol

O=[CH:4]C(P)=[CH2:3].P[C@@H]1C[C@H]1[CH:2]=[O:1] → O=[C:4]=C(P)[CH2:3][O:1][CH2:2][C@@H]1C[C@H]1P (addition): broken C4-H5; formed O1-C3, C2-H5; barrier 49 ± 1 kcal/mol, ΔE = -4 ± 1 kcal/mol


OC1=C(F)C(=S)[N:3](C#[N:4])[CH:2]1[CH3:1] → O/C(=C(\F)C(=S)[N:3]=C=[NH:4])[CH:2]=[CH2:1] (rearrangement): broken C1-H5, C2-N3; formed N4-H5; barrier 57 ± 1 kcal/mol, ΔE = +21 ± 1 kcal/mol

N#C[N:4]1C(=[S:3])C(F)=C(O)[CH:2]1[CH3:1] → N#C/[N:4]=C(/C(F)=C(/O)[CH:2]=[CH2:1])[SH:3] (rearrangement): broken C1-H5, C2-N4; formed S3-H5; barrier 76 ± 1 kcal/mol, ΔE = +16 ± 1 kcal/mol

CC1C([OH:1])=C(F)C(=[S:2])N1C#N → CC1C(=[O:1])C(F)=C([SH:2])N1C#N ([1,5] hydrogen shift): broken O1-H3; formed S2-H3; barrier 82 ± 1 kcal/mol, ΔE = +5 ± 1 kcal/mol


C[Si@@]1(F)[C@H](O)C=[CH:3][C@@H:1]1[NH2:2] → C[Si@@](F)([C@H](O)C=[CH2:3])[CH:1]=[NH:2] (rearrangement): broken C1-C3, N2-H4; formed C3-H4; barrier 78 ± 1 kcal/mol, ΔE = +13 ± 1 kcal/mol


FC([O:3][CH:2](F)[CH3:1])=[S:4] → FC(=[O:3])[SH:4].F[CH:2]=[CH2:1] (fragmentation): broken C1-H5, C2-O3; formed S4-H5; barrier 41 ± 1 kcal/mol, ΔE = +15 ± 1 kcal/mol

C[CH:1](F)[O:2]C(F)=[S:3] → C[CH:1](F)[S:3]C(F)=[O:2] ([1,3] shift of a group): broken C1-O2; formed C1-S3; barrier 50 ± 1 kcal/mol, ΔE = -10 ± 1 kcal/mol

C[CH:1](F)[O:2][C:3](=S)[F:4] → C[CH:1](F)[F:4].S=[C:3]=[O:2] (fragmentation): broken C1-O2, C3-F4; formed C1-F4; barrier 63 ± 1 kcal/mol, ΔE = -20 ± 1 kcal/mol

C[CH:1]([F:2])[O:3][C:4](F)=S → C[CH:1]=[O:3].F[C:4](=S)[F:2] (loss of acetaldehyde): broken C1-F2, O3-C4; formed F2-C4; barrier 65 ± 1 kcal/mol, ΔE = +21 ± 1 kcal/mol

FC(=S)O[CH:2]([CH3:1])[F:3] → FC(=S)O[CH:2]=[CH2:1].[FH:3] (loss of hydrogen fluoride): broken C1-H4, C2-F3; formed F3-H4; barrier 66 ± 1 kcal/mol, ΔE = +21 ± 1 kcal/mol


C=C(CC[CH2:3]C)[C:1]#[C:2]Br → C=C1CC[CH:3](C)/[C:1]1=[CH:2]/Br (rearrangement): broken C3-H4; formed C1-C3, C2-H4; barrier 61 ± 2 kcal/mol, ΔE = -36 ± 1 kcal/mol

CC[CH2:3]C[C:2](C#CBr)=[CH2:1] → CC[C@H:3]1C[C@:2]1(C#CBr)[CH3:1] (rearrangement): broken C3-H4; formed C1-H4, C2-C3; barrier 75 ± 2 kcal/mol, ΔE = +5 ± 1 kcal/mol

CC[CH2:3]C[C:2](C#CBr)=[CH2:1] → CC[C@@H:3]1C[C@:2]1(C#CBr)[CH3:1] (rearrangement): broken C3-H4; formed C1-H4, C2-C3; barrier 75 ± 2 kcal/mol, ΔE = +6 ± 1 kcal/mol


C/[C:1](N)=[C:2](/CP)[SH:3] → C[C@@:1]1(N)[C@H:2](CP)[S:3]1 (rearrangement): broken S3-H4; formed C1-S3, C2-H4; barrier 40 ± 1 kcal/mol, ΔE = -1 ± 1 kcal/mol

C/C(=C(\S)[CH2:2][PH2:3])[NH2:1] → CC(C(S)=[CH2:2])=[NH:1].[PH3:3] (fragmentation): broken N1-H4, C2-P3; formed P3-H4; barrier 49 ± 1 kcal/mol, ΔE = +20 ± 1 kcal/mol

C/[C:1](N)=C(\S)[CH2:2][PH2:3] → C[C:1](N)(C(S)=[CH2:2])[PH2:3] ([1,3] shift of a group): broken C2-P3; formed C1-P3; barrier 49 ± 1 kcal/mol, ΔE = +9 ± 1 kcal/mol

C/[C:1](N)=[C:2](\S)C[PH2:3] → C[C@H:1](N)[C@@:2]1(S)C[PH:3]1 (rearrangement): broken P3-H4; formed C1-H4, C2-P3; barrier 61 ± 2 kcal/mol, ΔE = +2 ± 1 kcal/mol

C/C(N)=[C:1](\[SH:2])[CH2:3]P → CC(N)=[C:1]=[CH:3]P.[SH2:2] (loss of hydrogen sulfide): broken C1-S2, C3-H4; formed S2-H4; barrier 85 ± 1 kcal/mol, ΔE = +36 ± 1 kcal/mol


C1SC([C:3]#[N:2])S1.CC[Si](C)(C)[SH:1] → CC[Si](C)(C)[S:1][C:3](C1SCS1)=[NH:2] (addition): broken S1-H4; formed S1-C3, H4-N2; barrier 43 ± 1 kcal/mol, ΔE = -9 ± 1 kcal/mol

C1SC([C:3]#[N:2])S1.C[Si](C)(S)C[CH3:1] → C[Si](C)(S)C[CH2:1][C:3](C1SCS1)=[NH:2] (addition): broken C1-H4; formed C1-C3, H4-N2; barrier 75 ± 1 kcal/mol, ΔE = -7 ± 1 kcal/mol

C1SC([C:3]#[N:2])S1.C[Si](C)(S)[CH2:1]C → C[Si](C)(S)[CH:1](C)[C:3](C1SCS1)=[NH:2] (addition): broken C1-H4; formed C1-C3, H4-N2; barrier 85 ± 1 kcal/mol, ΔE = -11 ± 1 kcal/mol